Ring closure (ring of 4), calculated reaction energy and barrier (electronic energies, gas phase; closed-shell steps only)

(reaction energy, barrier; eV)
- C/C(Br)=C(/C)N=S → CC1=NSC1(C)Br: -0.63 ± 0.09, 0.84 ± 0.09
- C=C1OCCC(F)C1=S → FC1CCOC2=C1SC2: +0.01 ± 0.03, 1.36 ± 0.09
- N#C/N=C(\C=O)C=S → N#CN1SC=C1C=O: +0.48 ± 0.02, 1.39 ± 0.09
- C=CC(=C)C(=O)CCl → O=C(CCl)C1=CCC1: +0.27 ± 0.02, 1.79 ± 0.02
- C=C(/C=C/N)COC → COCC1=CC(N)C1: +0.66 ± 0.02, 1.82 ± 0.02
- C=C(N)C(O)=S → NC1=C(O)SC1: +0.82 ± 0.02, 1.86 ± 0.02
- BCNC/C=C\N=C → BCNCC1C=NC1: +0.27 ± 0.02, 1.93 ± 0.02
- C=CC1=C(OC)COC(=S)S1 → COC12CC=C1SC(=S)OC2: +0.48 ± 0.03, 2.24 ± 0.03
- ClC/C=C/c1cccs1 → ClC[C@@H]1C=C2SC=C[C@H]21: +1.68 ± 0.03, 2.50 ± 0.03
- COc1ccc(/C=C/CCl)cc1 → COC1=C[C@@H]2C(=C[C@H]2CCl)C=C1: +1.79 ± 0.04, 2.54 ± 0.04
- CCC#CC(C)(N)F → CCC1=[C-]C(C)(F)[NH2+]1: +2.47 ± 0.02, 2.56 ± 0.02
- ClC/C=C/c1ccco1 → ClC[C@@H]1C=C2OC=C[C@H]21: +1.96 ± 0.03, 2.61 ± 0.03